Computed reactions and their energies (gas phase, no zero-point energy; reactants and products apart; closed-shell steps only)

Reactions of COC(=O)c1cccc(CF)c1
- C=O.O[C]c1cccc(CF)c1: ΔE 376 ± 4 kJ/mol  (loss of formaldehyde)

* * *

Reactions of O=Cc1ccccc1.c1c[nH]cn1
- O=C[C@]12C=C[C@H](C=C1)[C@@H]1NC=N[C@@H]12: ΔE 92 ± 4 kJ/mol  ([4+2] cycloaddition)
- O=CC1=C[C@@H]2C=C[C@H]1[C@@H]1N=CN[C@H]21: ΔE 72 ± 4 kJ/mol  ([4+2] cycloaddition)
- O=CC1=C[C@@H]2C=C[C@H]1[C@H]1N=CN[C@@H]21: ΔE 72 ± 4 kJ/mol  ([4+2] cycloaddition)
- O=C[C@]12C=C[C@H](C=C1)N1C=CN[C@@H]12: ΔE 194 ± 4 kJ/mol  ([4+2] cycloaddition)
- O=CC1=CC=C[C@@H]([C@H]2C=NC=N2)C1: ΔE 96 ± 4 kJ/mol  (addition)

* * *

Reactions of C=COC.C=Cc1ccccc1
- CO[C@@H]1CC=C2C=CC=C[C@H]2C1: ΔE -50 ± 2 kJ/mol  ([4+2] cycloaddition)
- C=CC1=C[C@@H]2C=C[C@H]1[C@@H](OC)C2: ΔE 8 ± 2 kJ/mol  ([4+2] cycloaddition)

* * *

Reactions of C=C1CCCOC1(F)CC#N
- C/C(CCC=O)=C(/F)CC#N: ΔE 45 ± 3 kJ/mol
- C=CCC(=C)C(O)(F)CC#N: ΔE 55 ± 3 kJ/mol
- N#CC/C(F)=C1/CCCOC1: ΔE 46 ± 3 kJ/mol  ([1,3] shift of a group)
- C=C1CCCOC1(F)C=C=N: ΔE 112 ± 3 kJ/mol

* * *

Reactions of C=CC(C)C=C=C/C=C\C
- C=C/C=C\C=C/C(C)C=C: ΔE -53 ± 2 kJ/mol  ([1,5] hydrogen shift)
- C=C[C@@H](C)/C=C1\C=C[C@@H]1C: ΔE -9 ± 2 kJ/mol  (ring closure (ring of 4))

* * *

Reactions of COC/C(S)=C\NS
- C=C(S)/C=N/S.CO: ΔE 32 ± 2 kJ/mol  (loss of methanol)
- CO/C=C(/S)C=N.S: ΔE 12 ± 2 kJ/mol  (loss of hydrogen sulfide)
- C=C(S)CNS.C=O: ΔE 62 ± 2 kJ/mol  (loss of formaldehyde)
- COCC(=S)CNS: ΔE 16 ± 2 kJ/mol  ([1,3] hydrogen shift)
- COCC(=[SH+])CN[S-]: ΔE 112 ± 9 kJ/mol  ([1,3] hydrogen shift)

* * *

Reactions of C=NC(C)(CC)NCCC
- C=N.CCC/N=C(\C)CC: ΔE 62 ± 3 kJ/mol
- CC[C@@]1(C)NC[C@H](C)N1C: ΔE -38 ± 3 kJ/mol
- C.C=N/C(CC)=N\CCC: ΔE 45 ± 3 kJ/mol  (loss of methane)

* * *

Reactions of N#Cc1ccc(-c2cccc(N)c2)cc1
- N#Cc1ccc(C2=CC=CC(=N)C2)cc1: ΔE 114 ± 4 kJ/mol  (hydrogen shift)

* * *

Reactions of CN(N)O.O=C=C1OCP1
- CN([NH3+])O/C([O-])=C1\OCP1: ΔE 57 ± 3 kJ/mol  (addition)

* * *

Reactions of C=C=C1OC1F.PCC1CCC1
- C=C=CPCC1CCC1.O=CF: ΔE -201 ± 4 kJ/mol

* * *

Reactions of CC(=O)O/C=C\Cl
- CC(=O)C(Cl)C=O: ΔE 15 ± 2 kJ/mol  ([1,3] shift of a group)
- C=C=O.O=CCCl: ΔE 123 ± 2 kJ/mol  (loss of ketene)
- C=C=O.O/C=C\Cl: ΔE 140 ± 2 kJ/mol  (loss of ketene)
- C=C(O)O/C=C\Cl: ΔE 111 ± 2 kJ/mol  ([1,3] hydrogen shift)

* * *

Reactions of NOC(=C=O)C1=COC1=O
- NOC(=C=O)C(=C=O)C=O: ΔE -70 ± 3 kJ/mol  (ring opening)
- NOC1=C2C(=O)OC2C1=O: ΔE 26 ± 3 kJ/mol  (ring closure (ring of 4))
- C#CC(=C=O)ON.O=C=O: ΔE -65 ± 3 kJ/mol  (retro-[2+2] cycloaddition)